Isomers, calculated energies in kcal/mol (gas phase, no zero-point energy; best shapes found; machine-learned potential, ±0.6 kcal/mol)

| isomer | energy |
|---|---|
| CNCN(C)C1=CC1=S | 0.0 |
| CN1CNC/C1=C\[C]S | 3.0 |
| CN1CNCC12C=C2S | 7.7 |
| C[NH+]1CNCC12C=C2[S-] | 12.7 |
| C=NCNCC1=C(S)C1 | 18.6 |

| isomer | energy |
|---|---|
| CC(=O)CC(F)CC(=O)CO | 0.0 |
| C[C@]1(O)C[C@@H](F)C=C(CO)O1 | 2.4 |
| CC(=O)CC(F)/C=C(\O)CO | 10.9 |
| C=C(O)CC(F)CC(=O)CO | 11.3 |
| C/C(O)=C\C(F)CC(=O)CO | 11.5 |

| isomer | energy |
|---|---|
| CC(=C=O)[SiH2]C=O | 0.0 |
| CC#CO[SiH2]C=O | 14.4 |
| CC#COC1O[SiH2]1 | 42.4 |

| isomer | energy |
|---|---|
| C[C@H]1C[C@H](O)[C@@H]2S[C@]12C | 0.0 |
| CC1=C(C)[C@@H](S)[C@@H](O)C1 | 1.0 |
| CC1=C(S)[C@@H](O)C[C@@H]1C | 1.4 |
| C=C1[C@@H](C)C[C@H](O)[C@@H]1S | 6.7 |
| CC(C)[C@@]1(C)S[C@H]1C=O | 8.9 |
| CC(=S)[C@@H]1[C@@H](C)C[C@@H]1O | 21.4 |